Addition, calculated reaction energy and barrier (gas phase, electronic energies; relative to separate molecules; closed-shell steps only; from a machine-learned potential)

(reaction energy, barrier; kcal/mol)
- C/C=C/CO.CN → CNC(C)CCO: -18.8 ± 0.5, 45.9 ± 0.5
- C=C/C=C/S.O=CO → C=C/C=C/SC(O)O: +2.5 ± 0.6, 36.9 ± 0.6
- C=C(C)C(F)(F)F.C=CN(C)C → C=C(CC(C)C(F)(F)F)N(C)C: -25.2 ± 0.8, 92.8 ± 0.8
- C=C(C)CO.C=CC=C → C=CCCOCC(=C)C: -12.8 ± 0.4, 55.0 ± 0.4
- C/C=C\C(F)F.c1ccoc1 → C[C@H](C=C(F)F)[C@H]1CC=CO1: -4.3 ± 0.8, 45.2 ± 0.8
- C/C=C/OC(F)(F)F.C=CO → CC(CC=O)COC(F)(F)F: -32.6 ± 0.8, 30.6 ± 0.8
- C/C=C/C#N.C=CN(C)C → C=CC(C#N)CCN(C)C: -14.7 ± 0.7, 40.0 ± 0.7
- C=C/C=C\C(C)(C)C.F → C=CCC(F)C(C)(C)C: -14.2 ± 0.6, 46.1 ± 0.6
- C=C(C)c1ccc(Cl)cc1.CS → CSC(C)(C)c1ccc(Cl)cc1: -21.8 ± 0.8, 39.0 ± 2.2
- C/C=C/C(C)=O.c1c[nH]cn1 → C/C(O)=C/C(C)c1ncc[nH]1: -19.7 ± 0.8, 36.8 ± 0.8
- C/C=C\c1ccc(Cl)cc1.F → CCC(F)c1ccc(Cl)cc1: -12.8 ± 0.8, 48.4 ± 0.8
- C#N.C=C(C)F → C=NCC(=C)F: +2.0 ± 0.4, 47.2 ± 0.4
- C=C(C)c1ccccc1.S → C=C(C)C1(S)C=CCC=C1: +17.3 ± 0.7, 51.3 ± 0.7
- C=CC.CC(=O)O → CCCOC(C)=O: -15.3 ± 0.3, 38.7 ± 0.3
- C#N.C=C(C)c1ccc(C#N)cc1 → C=C(C)C1=CC(C#N)C(C#N)=CC1: +6.9 ± 0.9, 56.6 ± 0.9